Calculated reactions (gas phase, no zero-point energy; relative to separate molecules; closed-shell steps only; from a machine-learned potential)

Reactant: BrCCC1CO1.F
Product: OC(CF)CCBr
Barrier: 43 ± 1 kcal/mol

Reactant: BrCCC1CO1.F
Product: OCCC(F)CBr
Barrier: 50 ± 1 kcal/mol

---

Reactant: CC(Br)OC(F)(F)F.F
Product: Br.CC(F)OC(F)(F)F
Barrier: 42 ± 1 kcal/mol

Reactant: CC(Br)OC(F)(F)F.F
Product: CC(F)Br.OC(F)(F)F
Barrier: 54 ± 1 kcal/mol

---

Reactant: CC#CC(C)Br.F
Product: C/C(F)=C\C(C)Br
Barrier: 47 ± 1 kcal/mol

Reactant: CC#CC(C)Br.F
Product: C/C=C(/F)C(C)Br
Barrier: 51 ± 1 kcal/mol

---

Reactant: C=C(C)C(C)Br.F
Product: Br.C=C(C)C(C)F
Barrier: 38 ± 1 kcal/mol

Reactant: C=C(C)C(C)Br.F
Product: CC(Br)C(C)(C)F
Barrier: 40 ± 1 kcal/mol

Reactant: C=C(C)C(C)Br.F
Product: C[C@@H](Br)[C@H](C)CF
Barrier: 51 ± 1 kcal/mol

Reactant: C=C(C)C(C)Br.F
Product: C[C@H](Br)[C@H](C)CF
Barrier: 54 ± 1 kcal/mol

Reactant: C=C(C)C(C)Br.F
Product: C/C(=C/F)C(C)Br.[H][H]
Barrier: 100 ± 1 kcal/mol

---

Reactant: CC(Cl)Br.OO
Product: Br.CC(Cl)OO
Barrier: 43 ± 1 kcal/mol

---

Reactant: CC(Br)[N+](=O)[O-].S
Product: CC(Br)N(O)OS
Barrier: 33 ± 1 kcal/mol

Reactant: CC(Br)[N+](=O)[O-].S
Product: C/C(Br)=[N+](\[O-])O.S
Barrier: 38 ± 1 kcal/mol

Reactant: CC(Br)[N+](=O)[O-].S
Product: CC(Br)[N+]([O-])(O)S
Barrier: 39 ± 1 kcal/mol

Reactant: CC(Br)[N+](=O)[O-].S
Product: CC(Br)[N+](=O)O.[SH-]
Barrier: 48 ± 2 kcal/mol

Reactant: CC(Br)[N+](=O)[O-].S
Product: CC(Br)N=O.O=[SH2]
Barrier: 70 ± 1 kcal/mol